Calculated reaction path (gas phase, no zero-point energy; from a machine-learned potential, ±0.6 kcal/mol)

C1=CO[C@@H]2NO[C@@H]2C=1 → C#C/C=C/ONC=O

Reactant (Å):
C -1.70 -0.23 -0.40
C -1.30 -1.22 0.40
O -0.17 -1.00 1.16
C 0.86 -0.39 0.39
N 1.36 0.89 0.91
O 1.31 1.45 -0.46
C 0.53 0.33 -0.94
C -0.93 0.71 -0.94
H -1.74 -2.19 0.55
H 1.67 -1.11 0.31
H 0.57 1.34 1.39
H 0.93 -0.09 -1.86
H -1.20 1.74 -1.13

Transition state (Å), 29.9 kcal/mol above it:
C -1.67 -0.39 -0.66
C -1.59 -1.32 0.16
O -0.03 -0.91 1.25
C 0.90 -0.38 0.56
N 1.41 0.97 0.84
O 1.36 1.45 -0.55
C 0.50 0.44 -1.02
C -0.88 0.70 -0.92
H -1.87 -2.25 0.61
H 1.71 -1.04 0.23
H 0.66 1.48 1.31
H 0.89 -0.21 -1.80
H -1.20 1.69 -0.62

Product (Å), at -39.6 kcal/mol:
C -2.00 -0.73 -1.21
C -2.92 -1.20 -1.84
O 2.28 0.67 2.90
C 2.04 0.29 1.79
N 1.12 0.92 0.97
O 1.33 0.66 -0.40
C 0.23 0.12 -1.00
C -0.95 -0.17 -0.43
H -3.71 -1.62 -2.40
H 2.45 -0.61 1.32
H 1.00 1.91 1.13
H 0.44 -0.04 -2.05
H -1.11 0.01 0.62

Bond lengths, start to saddle to product (Å; atoms in order): C2–O3 1.38, 1.94, 7.28; C4–C7 1.54, 1.82, 3.33